Retro-[4+2] cycloaddition, calculated barrier and reaction energy (gas phase, electronic energies; products apart; closed-shell steps only; from a machine-learned potential)

barrier, reaction energy in kJ/mol
- CCC1C=C(O)SNO1 → CC/C=C/C(O)=S.N=O: 97 ± 3, 65 ± 9
- CC1=CNCCC1[SiH3] → C/C(C=N)=C\[SiH3].C=C: 249 ± 2, 145 ± 2
- C=CCC1CSN=C(CC)C1 → C=C(CC)N=S.C=CCC=C: 280 ± 3, 259 ± 9
- C#CN1C=C=CC(N)(O)O1 → C#C/C=N/C#C.NC(=O)O: 57 ± 3, -268 ± 3
- CC1=CCC=NC1F → C#CC.C=C/N=C/F: 330 ± 2, 232 ± 2
- CN1C=NCOC1(C)C → C=N/C=N/C.CC(C)=O: 161 ± 3, 106 ± 3
- OC1=NSCC(O)(Cl)N1O → C=C(O)Cl.O/N=C(\O)N=S: 227 ± 9, 238 ± 9
- C1=C[C@H]2CN[C@@H]1S2 → C=N.c1ccsc1: 143 ± 2, -1 ± 2
- CC1=CNOCN1C → C/N=C(\C)C=N.C=O: 51 ± 2, -59 ± 3
- CC1=CNCCC1[SiH3] → C/C(C=N)=C/[SiH3].C=C: 240 ± 2, 149 ± 2
- O=C1CCC=C(CS)S1 → C=C=O.C=CC(=S)CS: 271 ± 3, 203 ± 3
- CCC1C=C(O)SNO1 → CC/C=C\C(O)=S.N=O: 120 ± 3, 78 ± 9